Addition, calculated (electronic energies, gas phase; relative to separate molecules; closed-shell steps only; machine-learned potential)

barrier in kcal/mol
C=COCl.CC(CF)N=S | C/C(CF)=N\SCCOCl | 20.1 ± 2.1
CC1(F)N=C1N.N=C1CSCO1 | C[C@@]1(F)C(=N)N1[C@@]1(N)CSCO1 | 16.2 ± 0.8
C#C/C(O)=C\C.SCCS | C=C=C(O)C(C)SCCS | 38.9 ± 0.7
FCC1(S)CC1.N#CC=C1CC1 | N#CCC1(SC2(CF)CC2)CC1 | 46.9 ± 0.9
C=C1B2C=C21.PC1=C(Cl)P(S)N1 | PC1=C(Cl)P(S)N1CC1=C2CB21 | 55.1 ± 0.9
CC(Cl)=C=CN.FC1NNCS1 | C[C@@H](Cl)/C(=C\N)N1NCS[C@H]1F | 76.2 ± 0.9
C=C(N)PC=O.SC1=CCNC1 | NC(CSC1=CCNC1)PC=O | 56.3 ± 0.8